Easiest reactions found, calculated (gas phase, no zero-point energy; ±0.6 kcal/mol)

CC(=O)/C(F)=C/N(C)C

| product | barrier (kcal/mol) | reaction energy (kcal/mol) | kind |
|---|---|---|---|
| [CH2-]/[N+](C)=C\C(F)C(C)=O | 51.1 | 29.3 | [1,4] hydrogen shift |
| C=C(O)/C(F)=C/N(C)C | 65.9 | 13.9 | [1,3] hydrogen shift |
| C/C(O)=C(\F)C1CN1C | 74.0 | 17.4 |  |
| CN(C)CC1(F)CC1=O | 78.5 | 36.8 |  |